Computed reactions and their energies (electronic energies, gas phase; products apart; closed-shell steps only; machine-learned potential, ±4 kJ/mol)

Reactant: CC(C)/C(Cc1ccccc1)=N/O
Product: CC(C)C#[N+][O-].Cc1ccccc1
Reaction energy: 135 kJ/mol